Lowest calculated barriers found (electronic energies, gas phase; reactants and products apart; closed-shell steps only)

F[B-](F)(F)[NH2+]Cc1ccco1
→ F.FB(F)NCc1ccco1: ΔE = 1.38 ± 0.03 eV, activation energy 1.86 ± 0.03 eV
→ C=C1OC=CC1[NH2+][B-](F)(F)F: ΔE = 0.72 ± 0.03 eV, activation energy 2.92 ± 0.03 eV
→ FCc1ccco1.NB(F)F: ΔE = 1.60 ± 0.03 eV, activation energy 2.92 ± 0.03 eV
→ O/C=C\C=C=C[NH2+][B-](F)(F)F: ΔE = 1.76 ± 0.03 eV, activation energy 3.74 ± 0.03 eV
→ F.F[B-]1(F)[NH2+]C1c1ccco1: ΔE = 2.70 ± 0.03 eV, activation energy 3.75 ± 0.03 eV
→ F[B-](F)(F)[NH2+]/C=C1/C=CCO1: ΔE = 0.64 ± 0.03 eV, activation energy 3.88 ± 0.03 eV
→ O=CC=C=CC[NH2+][B-](F)(F)F: ΔE = 1.39 ± 0.03 eV, activation energy 4.06 ± 0.03 eV

CC/C=C/C(C)=C(\O)[SiH3]
→ CCC/C=C(/C)C(=O)[SiH3]: ΔE = -0.05 ± 0.03 eV, activation energy 1.24 ± 0.03 eV
→ CC[C@H]1C=C(C)[C@]1(O)[SiH3]: ΔE = 0.48 ± 0.03 eV, activation energy 2.27 ± 0.03 eV

CNCC1CO1
→ CNCCC=O: ΔE = -0.99 ± 0.02 eV, activation energy 2.64 ± 0.09 eV
→ CNCC(C)=O: ΔE = -1.23 ± 0.02 eV, activation energy 2.64 ± 0.09 eV
→ CN/C=C/CO: ΔE = -0.71 ± 0.02 eV, activation energy 2.74 ± 0.02 eV
→ C[NH+]1CC([O-])C1: ΔE = 1.35 ± 0.02 eV, activation energy 2.84 ± 0.02 eV

CC1(C=O)CCCCS1
→ C/C(=C/O)CCCC=S: ΔE = 1.28 ± 0.03 eV, activation energy 2.18 ± 0.03 eV
→ C=C(C=O)CCCCS: ΔE = 0.89 ± 0.03 eV, activation energy 2.93 ± 0.09 eV
→ C/C(C=O)=C/CCCS: ΔE = 0.85 ± 0.03 eV, activation energy 3.00 ± 0.09 eV
→ C=CCCC(C)(S)C=O: ΔE = 1.04 ± 0.03 eV, activation energy 3.51 ± 0.03 eV
→ C[C@]12CC[C@H](CS1)[C@H]2O: ΔE = -0.09 ± 0.03 eV, activation energy 3.57 ± 0.03 eV
→ C=C1CCCCS1.C=O: ΔE = 1.42 ± 0.03 eV, activation energy 3.61 ± 0.03 eV
→ CC(=C=O)CCCCS: ΔE = 1.04 ± 0.03 eV, activation energy 3.85 ± 0.09 eV
→ C[C@H](C=O)[C@@H]1CCCS1: ΔE = 0.21 ± 0.03 eV, activation energy 3.89 ± 0.03 eV
→ O=CC1CCCCSC1: ΔE = 0.39 ± 0.03 eV, activation energy 4.19 ± 0.03 eV

C#CNN(C)O.ClC1=CCCS1
→ CN(O)N/C=C/C1(Cl)C=CCS1: ΔE = -2.02 ± 0.04 eV, activation energy 1.57 ± 0.04 eV

C=CC1=CCC1(C)CN
→ C=CC(C=C)=C(C)CN: ΔE = -0.08 ± 0.03 eV, activation energy 1.65 ± 0.03 eV
→ C/C=C1\[C@H]2C[C@]1(C)CN2: ΔE = 0.00 ± 0.03 eV, activation energy 2.46 ± 0.03 eV
→ C=C[C@]12CC[C@@]1(CN)C2: ΔE = 0.32 ± 0.03 eV, activation energy 3.51 ± 0.09 eV